Calculated barriers for different R in [R]c1ccco1 with ozone ([3+2] cycloaddition) (gas phase, no zero-point energy; relative to separate molecules; lowest routes found)

R = methoxycarbonyl: COC(=O)c1ccco1.O=[O+][O-] → COC(=O)C1=C[C@@H]2OOO[C@@H]2O1

R,barrier / kcal/mol,reaction energy / kcal/mol
4-aminophenyl,1.2 ± 1.4,-48.4 ± 1.4
4-fluorophenyl,2.3 ± 1.6,-47.4 ± 1.6
acetoxy,2.6 ± 0.6,-50.0 ± 0.6
dimethylphosphino,3.2 ± 0.8,-46.6 ± 0.8
hydroxymethyl,3.5 ± 1.0,-48.1 ± 1.0
H,3.9 ± 1.1,-46.6 ± 1.1
ethynyl,4.0 ± 1.3,-45.5 ± 1.3
carboxymethyl,4.7 ± 0.7,-48.4 ± 0.6
chloro,4.8 ± 0.8,-48.1 ± 0.7
trifluoromethyl,6.0 ± 1.2,-45.1 ± 1.3
methoxycarbonyl,6.7 ± 0.5,-43.9 ± 0.5
carbamoyl,8.1 ± 1.0,-45.5 ± 1.1